Lowest calculated barriers found (electronic energies, gas phase; products apart)

# C/C=C(/[SiH3])C(S)C=N

| product | barrier (kJ/mol) | reaction energy (kJ/mol) |
|---|---|---|
| C#N.CC/C([SiH3])=C/S | 183 ± 2 | 36 ± 2 |
| C=C/C([SiH3])=C\C=N.S | 233 ± 2 | 79 ± 2 |
| CC[C@@]1([SiH3])S[C@@H]1C=N | 241 ± 2 | -20 ± 2 |
| C/C=C(/[SiH3])C=S.C=N | 268 ± 9 | 89 ± 2 |
| C[C@@H]1N=C[C@@H](S)[C@@H]1[SiH3] | 338 ± 2 | -63 ± 2 |
| C[C@@H]1N=C[C@H](S)[C@@H]1[SiH3] | 345 ± 2 | -64 ± 2 |

# C=C(C)C(CO)C(=O)O

| product | barrier (kJ/mol) | reaction energy (kJ/mol) |
|---|---|---|
| CC(C)=CCO.O=C=O | 164 ± 2 | -25 ± 2 |
| C=C(C)C=C(O)O.C=O | 185 ± 2 | 166 ± 2 |
| C=C(C)C1COC1(O)O | 240 ± 2 | 85 ± 2 |
| C=C(C)C(=C)C(=O)O.O | 254 ± 2 | 38 ± 2 |
| C=C(C)C(CO)=C(O)O | 306 ± 2 | 84 ± 2 |
| C=C(C)CCO.O=C=O | 313 ± 2 | -28 ± 2 |
| C=C(C)C(=C=O)CO.O | 323 ± 2 | 136 ± 2 |
| C=C=C.OCC=C(O)O | 344 ± 2 | 243 ± 2 |
| C[C@@H]1COC(=O)[C@H]1CO | 353 ± 2 | -41 ± 2 |

# COC(=C=S)CN

| product | barrier (kJ/mol) | reaction energy (kJ/mol) |
|---|---|---|
| C=[O+]/C(=C/[S-])CN | 170 ± 2 | 88 ± 9 |
| C=O.NCC#CS | 222 ± 2 | 88 ± 2 |